Lowest calculated barriers found (gas phase, electronic energies; reactants and products apart; closed-shell steps only; machine-learned potential)

{"reactant": "N=C=C(O)OC=O", "reactions_ev": [{"product": "N=C=C=O.O=CO", "reaction_energy": 0.7, "barrier": 1.13, "error": 0.02, "type": "loss of formic acid"}, {"product": "[NH2+]=C=C([O-])OC=O", "reaction_energy": -0.2, "barrier": 1.43, "error": 0.02, "type": "[1,4] hydrogen shift"}, {"product": "N=C(C=O)C(=O)O", "reaction_energy": -1.45, "barrier": 1.64, "error": 0.02, "type": "[1,3] shift of a group"}, {"product": "N#C[C]O.O=CO", "reaction_energy": 1.31, "barrier": 1.76, "error": 0.02, "type": "loss of formic acid"}, {"product": "NC#CO.O=C=O", "reaction_energy": -0.26, "barrier": 2.76, "error": 0.02, "type": "loss of carbon dioxide"}]}

{"reactant": "CC(=O)/C=C/OC(C)=O.O", "reactions_ev": [{"product": "CC(=O)OC(O)/C=C(/C)O", "reaction_energy": -0.56, "barrier": 1.01, "error": 0.02, "type": "addition"}, {"product": "CC(=O)/C=C/OC(C)(O)O", "reaction_energy": 0.02, "barrier": 1.94, "error": 0.02, "type": "addition"}, {"product": "CC(=O)OCC(O)C(C)=O", "reaction_energy": -0.57, "barrier": 2.57, "error": 0.02, "type": "addition"}]}

{"reactant": "C=CC(=O)CCC(=O)O.Oc1ccccc1", "reactions_ev": [{"product": "C=CC(O)(CCC(=O)O)Oc1ccccc1", "reaction_energy": -0.11, "barrier": 1.58, "error": 0.03, "type": "addition"}]}

{"reactant": "C=CC(=O)CS(C)(=O)=O.CS", "reactions_ev": [{"product": "C=CC(C)=O.CSS(C)(=O)=O", "reaction_energy": -0.1, "barrier": 3.01, "error": 0.09}]}

{"reactant": "CC(=O)C/C=C\\C(=O)CCCl", "reactions_ev": [{"product": "C[C@@]12C[C@@H](C=C(CCCl)O1)O2", "reaction_energy": 0.77, "barrier": 1.72, "error": 0.03}, {"product": "C=C/C=C(/CCCl)OC(C)=O", "reaction_energy": 0.09, "barrier": 1.74, "error": 0.03, "type": "[1,5] shift of a group"}, {"product": "C=CC(=O)/C=C\\CC(C)=O.Cl", "reaction_energy": 0.81, "barrier": 2.62, "error": 0.03, "type": "loss of hydrogen chloride"}, {"product": "C=C=O.C=CCC(=O)CCCl", "reaction_energy": 1.34, "barrier": 2.88, "error": 0.03, "type": "loss of ketene"}, {"product": "CC(=O)C/C=C\\C(O)=C\\CCl", "reaction_energy": 0.41, "barrier": 2.99, "error": 0.03, "type": "[1,3] hydrogen shift"}, {"product": "C[C@@H]1C=C[C@H](C(=O)CCCl)O1", "reaction_energy": 0.24, "barrier": 3.47, "error": 0.03}, {"product": "CC(=O)/C=C\\C=C=O.CCCl", "reaction_energy": 0.93, "barrier": 3.48, "error": 0.03}]}

{"reactant": "C[C@@H](N)S[C@H](O)OO", "reactions_ev": [{"product": "CC=N.OOC(O)S", "reaction_energy": 0.87, "barrier": 1.6, "error": 0.03}, {"product": "CC(N)S.O=COO", "reaction_energy": 0.05, "barrier": 2.15, "error": 0.02}]}

{"reactant": "C=CC(=O)CC(C)(C)C.S", "reactions_ev": [{"product": "CC(C)(C)C/C(O)=C/CS", "reaction_energy": -0.53, "barrier": 0.93, "error": 0.03, "type": "addition"}, {"product": "CC(S)C(=O)CC(C)(C)C", "reaction_energy": -0.97, "barrier": 1.98, "error": 0.03, "type": "addition"}]}

{"reactant": "N#CC(O)(CN)CCl", "reactions_ev": [{"product": "C=N.N=C=C(O)CCl", "reaction_energy": 2.41, "barrier": 2.65, "error": 0.02}, {"product": "Cl.N#CC(=O)CCN", "reaction_energy": 0.51, "barrier": 2.67, "error": 0.03, "type": "loss of hydrogen chloride"}, {"product": "Cl.N#CCC(=O)CN", "reaction_energy": 0.26, "barrier": 3.07, "error": 0.03, "type": "loss of hydrogen chloride"}, {"product": "N#C/C(=C\\Cl)CN.O", "reaction_energy": 0.63, "barrier": 3.36, "error": 0.02, "type": "loss of water"}, {"product": "N#C/C(=C/N)CCl.O", "reaction_energy": 0.19, "barrier": 3.51, "error": 0.02, "type": "loss of water"}, {"product": "NCC(=O)CCl.[C-]#[NH+]", "reaction_energy": 1.45, "barrier": 3.77, "error": 0.02}, {"product": "N=C1NCC1(O)CCl", "reaction_energy": 0.61, "barrier": 3.81, "error": 0.02}, {"product": "CN.N#CC(=O)CCl", "reaction_energy": 1.11, "barrier": 4.1, "error": 0.03, "type": "loss of methylamine"}, {"product": "CCl.N#CC(=O)CN", "reaction_energy": 0.81, "barrier": 4.35, "error": 0.02, "type": "loss of chloromethane"}]}